Computed reactions, easiest found (gas phase, no zero-point energy; relative to separate molecules; from a machine-learned potential, ±0.7 kcal/mol)

C1=CCC=C1.C=C=CCF

| product | barrier (kcal/mol) | reaction energy (kcal/mol) |
|---|---|---|
| FC/C=C1\C[C@@H]2C=C[C@H]1C2 | 18.2 | -40.4 |
| FC/C=C1/C[C@@H]2C=C[C@H]1C2 | 20.6 | -39.9 |